Computed reactions, easiest found (gas phase, no zero-point energy; reactants and products apart; from a machine-learned potential)

Reactant: C=C=C(O)CCl.C=CC12C=C1C2
Product: C=C(C(=O)CCl)[C@H](C)[C@]12C=C1C2
Barrier: 86 ± 4 kJ/mol
Reaction energy: -207 ± 4 kJ/mol

Reactant: C=C=C(O)CCl.C=CC12C=C1C2
Product: C=C(/C(O)=C/Cl)[C@H](C)[C@]12C=C1C2
Barrier: 92 ± 4 kJ/mol
Reaction energy: -184 ± 4 kJ/mol

Reactant: CC1OC(=O)C2=C1S2
Product: C/C=C1/[C]S1.O=C=O
Barrier: 126 ± 2 kJ/mol
Reaction energy: -39 ± 2 kJ/mol

Reactant: CC1OC(=O)C2=C1S2
Product: C[C@H]1O[C@@]12SC2=C=O
Barrier: 182 ± 2 kJ/mol
Reaction energy: 11 ± 2 kJ/mol

Reactant: CC1OC(=O)C2=C1S2
Product: CC(=O)C1SC1=C=O
Barrier: 195 ± 2 kJ/mol
Reaction energy: -117 ± 2 kJ/mol

Reactant: CC1OC(=O)C2=C1S2
Product: CC1(C=O)SC1=C=O
Barrier: 218 ± 2 kJ/mol
Reaction energy: -112 ± 2 kJ/mol

Reactant: C/C(F)=C1/CS1.N#CC=C1C=C1
Product: C=C(F)C1(C(=N)C=C2C=C2)CS1
Barrier: 157 ± 4 kJ/mol
Reaction energy: -66 ± 4 kJ/mol

Reactant: C/C(F)=C1/CS1.N#CC=C1C=C1
Product: CC(F)(C(=N)C=C1C=C1)C1=CS1
Barrier: 225 ± 4 kJ/mol
Reaction energy: 64 ± 4 kJ/mol

Reactant: C#CN(OC)C1CN1O
Product: C=C=NC1CN1O.C=O
Barrier: 107 ± 3 kJ/mol
Reaction energy: -163 ± 3 kJ/mol

Reactant: C#CN(OC)C1CN1O
Product: CON=C=CC/C=N\O
Barrier: 213 ± 3 kJ/mol
Reaction energy: -183 ± 3 kJ/mol

Reactant: C#CN(OC)C1CN1O
Product: C#CN(OC)C1C=N1.O
Barrier: 284 ± 3 kJ/mol
Reaction energy: -51 ± 3 kJ/mol

Reactant: FCC#CC=C=S
Product: FC=C=C1C=C1S
Barrier: 215 ± 2 kJ/mol
Reaction energy: 134 ± 2 kJ/mol

Reactant: FCC#CC=C=S
Product: C=C=C(F)C=C=S
Barrier: 283 ± 2 kJ/mol
Reaction energy: 2 ± 2 kJ/mol

Reactant: FCC#CC=C=S
Product: FC=C=C=CC=S
Barrier: 298 ± 2 kJ/mol
Reaction energy: 15 ± 2 kJ/mol

Reactant: FCC#CC=C=S
Product: C=C=C=C=C=S.F
Barrier: 310 ± 2 kJ/mol
Reaction energy: 79 ± 2 kJ/mol

Reactant: FCC#CC=C=S
Product: C=C=C=CC(F)=S
Barrier: 313 ± 2 kJ/mol
Reaction energy: -21 ± 2 kJ/mol

Reactant: C/C=C(\F)CS.C=C1NNC1Cl
Product: CC[C@](F)(CS)CC1=NN[C@H]1Cl
Barrier: 129 ± 4 kJ/mol
Reaction energy: -140 ± 4 kJ/mol

Reactant: C/C=C(\F)CS.C=C1NNC1Cl
Product: C[C@H](CC1=NN[C@H]1Cl)[C@H](F)CS
Barrier: 144 ± 4 kJ/mol
Reaction energy: -131 ± 4 kJ/mol

Reactant: C/C=C(\F)CS.C=C1NNC1Cl
Product: C[C@H](C[C@H]1NN[C@H]1Cl)/C(F)=C/S
Barrier: 163 ± 4 kJ/mol
Reaction energy: -101 ± 4 kJ/mol

Reactant: CC(=O)[C@]12C[C@H]1S2
Product: C=CC(=S)C(C)=O
Barrier: 138 ± 2 kJ/mol
Reaction energy: -87 ± 2 kJ/mol

Reactant: CC(=O)[C@]12C[C@H]1S2
Product: C=C(C=S)C(C)=O
Barrier: 191 ± 9 kJ/mol
Reaction energy: -88 ± 2 kJ/mol

Reactant: CC(=N)N=C(C)C
Product: C=C(C)/N=C(/C)N
Barrier: 208 ± 2 kJ/mol
Reaction energy: 0 ± 2 kJ/mol

Reactant: CC(=N)N=C(C)C
Product: CC#N.CC(C)=N
Barrier: 251 ± 2 kJ/mol
Reaction energy: 28 ± 2 kJ/mol

Reactant: CC(=N)N=C(C)C
Product: C=C(N)N=C(C)C
Barrier: 274 ± 2 kJ/mol
Reaction energy: 28 ± 2 kJ/mol

Reactant: CC(=N)N=C(C)C
Product: C=C(C)NC(C)=N
Barrier: 278 ± 2 kJ/mol
Reaction energy: 7 ± 2 kJ/mol

Reactant: CC(=N)N=C(C)C
Product: CC1=NC(C)CN1
Barrier: 303 ± 9 kJ/mol
Reaction energy: -38 ± 2 kJ/mol

Reactant: CC(=N)N=C(C)C
Product: C.C=C(C)N=C=N
Barrier: 347 ± 2 kJ/mol
Reaction energy: 90 ± 2 kJ/mol

Reactant: C=CC1(N)OS1.CC1=C[SiH2]1
Product: CC1=C[C@H](C)[C@@](N)([S-])[O+]=[SiH]1
Barrier: 188 ± 3 kJ/mol
Reaction energy: -245 ± 9 kJ/mol

Reactant: N=CC=C=O.NCC(F)ON
Product: N=CCC(=O)NCC(F)ON
Barrier: 147 ± 3 kJ/mol
Reaction energy: -159 ± 3 kJ/mol

Reactant: N=CC=C=O.NCC(F)ON
Product: N=CCC(=O)NOC(F)CN
Barrier: 172 ± 3 kJ/mol
Reaction energy: -129 ± 3 kJ/mol

Reactant: N=CC=C=O.NCC(F)ON
Product: NO[C@H](F)CN[C@H](N)C=C=O
Barrier: 209 ± 3 kJ/mol
Reaction energy: -45 ± 3 kJ/mol

Reactant: N=CC=C=O.NCC(F)ON
Product: N/C=C/C(=O)NOC(F)CN
Barrier: 249 ± 3 kJ/mol
Reaction energy: -148 ± 3 kJ/mol

Reactant: CO[C@H]1NP[C@@]1(F)C(C)=S
Product: CO/C=C(/F)C(C)=S.N=P
Barrier: 224 ± 3 kJ/mol
Reaction energy: 126 ± 3 kJ/mol

Reactant: CO[C@H]1NP[C@@]1(F)C(C)=S
Product: CC(=S)C1(F)C2N=[PH]21.CO
Barrier: 263 ± 3 kJ/mol
Reaction energy: 89 ± 3 kJ/mol

Reactant: CO[C@H]1NP[C@@]1(F)C(C)=S
Product: CC(=S)C(F)=P.COC=N
Barrier: 288 ± 9 kJ/mol
Reaction energy: 65 ± 3 kJ/mol

Reactant: C=NOC1(N)CON=C(C)C1
Product: C=[NH+][O-].CC1=NOCC(=N)C1
Barrier: 150 ± 3 kJ/mol
Reaction energy: 128 ± 3 kJ/mol

Reactant: C=NOC1(N)CON=C(C)C1
Product: CC1=NOCC(=N)C1.CN=O
Barrier: 215 ± 3 kJ/mol
Reaction energy: 137 ± 3 kJ/mol

Reactant: C=NOC1(N)CON=C(C)C1
Product: C=NO.CC1=NOCC(=N)C1
Barrier: 229 ± 3 kJ/mol
Reaction energy: 83 ± 3 kJ/mol

Reactant: C=NOC1(N)CON=C(C)C1
Product: CC1=NOC=C(N)C1.CN=O
Barrier: 240 ± 3 kJ/mol
Reaction energy: 136 ± 3 kJ/mol

Reactant: C=NOC1(N)CON=C(C)C1
Product: C=C(C)N=O.C=NOC(=C)N
Barrier: 312 ± 4 kJ/mol
Reaction energy: 204 ± 3 kJ/mol